[R]CS(=O)(=O)Cl with hydroxyborane (addition): computed barriers for 7 substituents R (gas phase, electronic energies; relative to separate molecules; lowest routes found; from a machine-learned potential, ±0.7 kcal/mol)

R = methoxy: BO.COCS(=O)(=O)Cl → COC[SH](=O)(Cl)OBO

barrier, reaction energy (kcal/mol)
methoxy: 23.7, 5.2
propynyl: 26.0, 8.0
ethynyl: 26.3, 3.2
fluoro: 27.5, -3.3
2-furyl: 29.7, -4.2
2-hydroxyethyl: 31.7, -3.7
difluoromethyl: 32.0, 1.2